Calculated reactions (gas phase, no zero-point energy; relative to separate molecules; ±0.8 kcal/mol)

N#CNC(O)S.O=C1CC=CO1
- N#CN[C@H](S)O[C@]1(O)CC=CO1: barrier 34.1 kcal/mol
- N=C(N[C@H](O)S)[C@@H]1C=CC(=O)O1: barrier 35.1 kcal/mol
- O=C1C[C@H](N=C=N[C@@H](O)S)CO1: barrier 39.4 kcal/mol